Isomers by computed energy, kJ/mol (gas phase, no zero-point energy; best shapes found; from a machine-learned potential, ±3 kJ/mol)

isomer,energy
N#CC1(O)CCSN1,0
N#C/C(CCS)=N\O,118
CCS/C(C#N)=N/O,128
N#CC1(NO)CCS1,162
N#C/C(CC[S-])=[NH+]\O,282

isomer,energy
F[B-](F)(F)/[NH+]=C1\CCCO1,0
OCCCC#[N+][B-](F)(F)F,92
OCCC/C(F)=N/B(F)F,179
OCCC=C=[NH+][B-](F)(F)F,183

isomer,energy
NC1=NCCC1(O)O,0
NC1=C(O)CCN1O,215
CC/C(O)=C(/N)N=O,229
[NH3+]/[C-]=C(\O)CCN=O,534

isomer,energy
CC1=[NH+]N=[PH]([S-])C(=S)C1,0
CC12CC(=S)PN(N1)S2,123
C=C(S)PN1N=C(C)S1,124
CC12CC(S)=PN(N1)S2,135
CC1([S-])CC(=S)[PH]#[N+]N1,141
CC1(CC(=P)S)N=NS1,149
CC1=[NH+]N([S-])PC(=S)C1,155

isomer,energy
CCC(C)(NO)C(C)=N,0
CC[C@](C)(N=O)[C@H](C)N,38
CCC(C)(N[O-])C(C)=[NH2+],141

isomer,energy
C/C(=C/[SiH3])C(C)N,0
C/C(=C/N)C(C)[SiH3],1
C/C=C(\C)C(N)[SiH3],23
C/C=C(\C)C([NH3+])[SiH2-],206